Easiest reactions found, calculated (gas phase, electronic energies; relative to separate molecules; machine-learned potential, ±1 kcal/mol)

C/N=c1\occ(O)s1.O=C/N=C/CCl
* C/N=C1\O[C@H]2OC=N[C@@H](CCl)[C@@]2(O)S1, barrier 20 kcal/mol   ΔE -38 kcal/mol
* C/N=C1\O[C@H]([C@@H](CCl)N=C=O)[C@@H](O)S1, barrier 32 kcal/mol   ΔE -47 kcal/mol
* C/N=C1\OC[C@](O)([C@@H](CCl)N=C=O)S1, barrier 34 kcal/mol   ΔE -45 kcal/mol